Ring closure (ring of 5), calculated (gas phase, electronic energies; from a machine-learned potential, ±2 kJ/mol)

(barrier, reaction energy; kJ/mol)
C#CN(C)C=C(C)C → C[N+]1=CC(C)(C)C=[C-]1: 186, 34
C=C(OC)S/C(=C/C)CF → COC1=[S+][C-](CF)C(C)C1: 222, 74
C=C(F)C(=S)C(C)=O → CC1=[O+]CC(F)=C1[S-]: 153, 69
NC(F)=C=C/C(O)=N\S → N/C(F)=C1\C=C(O)[N-][SH+]1: 81, 24
N=C(N)[SiH2]CC(O)=S → [NH2+]=C1NC(O)([S-])C[SiH2]1: 91, 67